Calculated reactions, lowest barriers found (electronic energies, gas phase; products apart; closed-shell steps only)

Start: SC1=NCC(=C=CCl)O1
1. S=C1NCC(=C=CCl)O1; activation energy 34.4 ± 0.6 kcal/mol; ΔE -7.9 ± 0.6 kcal/mol  ([1,3] hydrogen shift)
2. C#Cc1cnc(S)o1.Cl; activation energy 44.9 ± 0.6 kcal/mol; ΔE 1.9 ± 0.6 kcal/mol  (loss of hydrogen chloride)
3. OC(=C=CCl)CN=C=S; activation energy 49.5 ± 0.6 kcal/mol; ΔE -2.7 ± 0.6 kcal/mol


Start: CCC(=S)C(=N)O
1. CCC(=S)C(N)=O; activation energy 37.9 ± 0.5 kcal/mol; ΔE -10.6 ± 0.5 kcal/mol  ([1,3] hydrogen shift)
2. CCC1(S)NC1=O; activation energy 46.0 ± 0.5 kcal/mol; ΔE 27.6 ± 0.5 kcal/mol
3. CC[C]S.N=C=O; activation energy 58.0 ± 0.5 kcal/mol; ΔE 55.8 ± 0.5 kcal/mol  (loss of isocyanic acid)
4. CCC1(S)N=C1O; activation energy 58.2 ± 2.1 kcal/mol; ΔE 34.0 ± 0.5 kcal/mol
5. CCC(=S)C#N.O; activation energy 68.8 ± 0.5 kcal/mol; ΔE 14.8 ± 0.5 kcal/mol  (loss of water)
6. C=C.N=C(O)C=S; activation energy 72.0 ± 2.1 kcal/mol; ΔE 33.4 ± 0.5 kcal/mol  (loss of ethylene)


Start: CC(=O)OC1NC(=O)NC1=O
1. CC(=O)O.O=C1NC([O-])=C=[NH+]1; activation energy 49.6 ± 0.8 kcal/mol; ΔE 57.8 ± 0.8 kcal/mol  (loss of acetic acid)
2. CC(=O)OC1NC(O)=NC1=O; activation energy 55.2 ± 0.8 kcal/mol; ΔE 18.2 ± 0.8 kcal/mol  ([1,3] hydrogen shift)
3. C=C=O.O=C1NC(=O)C(O)N1; activation energy 73.8 ± 0.8 kcal/mol; ΔE 39.1 ± 0.8 kcal/mol  (loss of ketene)
4. C=C(O)OC1NC(=O)NC1=O; activation energy 75.7 ± 0.8 kcal/mol; ΔE 26.6 ± 0.8 kcal/mol  ([1,3] hydrogen shift)
5. CC(=O)OC(N=C=O)C(N)=O; activation energy 84.1 ± 0.8 kcal/mol; ΔE 17.1 ± 0.8 kcal/mol
6. CC(=O)Oc1[nH]c(=O)[nH]c1O; activation energy 84.6 ± 0.8 kcal/mol; ΔE 26.3 ± 0.8 kcal/mol  ([1,3] hydrogen shift)
7. CC(=O)OC(N)C(=O)N=C=O; activation energy 89.7 ± 0.8 kcal/mol; ΔE 24.3 ± 0.8 kcal/mol


Start: BCOCN=C
1. BC=O.C=NC; activation energy 39.7 ± 0.4 kcal/mol; ΔE 13.7 ± 0.4 kcal/mol
2. BCN=C.C=O; activation energy 46.3 ± 0.4 kcal/mol; ΔE 12.0 ± 0.4 kcal/mol  (loss of formaldehyde)
3. BCO/C=N/C; activation energy 73.3 ± 0.5 kcal/mol; ΔE -13.0 ± 0.4 kcal/mol  ([1,3] hydrogen shift)
4. BC1CNCO1; activation energy 81.1 ± 0.4 kcal/mol; ΔE -15.1 ± 0.4 kcal/mol


Start: C[C@@]1([SiH3])CCC[C@@H]1Cl
1. CC1([SiH3])C=CCC1.Cl; activation energy 49.2 ± 0.6 kcal/mol; ΔE 16.6 ± 0.6 kcal/mol  (loss of hydrogen chloride)
2. CC(=[SiH2])CCCCCl; activation energy 83.7 ± 2.1 kcal/mol; ΔE 33.9 ± 0.6 kcal/mol
3. C[C@H]1CCC[C@H](Cl)[SiH2]1; activation energy 97.8 ± 2.1 kcal/mol; ΔE -9.7 ± 0.6 kcal/mol
4. C[C@@H]1CCC[C@@]1([SiH3])Cl; activation energy 114.1 ± 0.7 kcal/mol; ΔE -0.8 ± 0.6 kcal/mol


Start: CC(C)(C)C1C=CC(CC=O)=[S+]1
1. CC(C)(C)C1C=[S+]C(CC=O)=C1; activation energy 27.2 ± 0.8 kcal/mol; ΔE 9.1 ± 0.8 kcal/mol  ([1,5] shift of a group)


Start: C[C@@H]1CN(CN)O[C@H]1C
1. C=CC(C)CN(O)CN; activation energy 67.0 ± 0.6 kcal/mol; ΔE 13.9 ± 0.6 kcal/mol
2. C/C=C(\C)CN(O)CN; activation energy 85.5 ± 0.6 kcal/mol; ΔE 11.7 ± 0.6 kcal/mol


Start: C=CC(C)CSC[SiH3]
1. CC1CC[SiH2]CSC1; activation energy 55.4 ± 0.6 kcal/mol; ΔE -25.7 ± 0.6 kcal/mol
2. C=CC(C)CS[SiH2]C; activation energy 69.6 ± 0.6 kcal/mol; ΔE -26.8 ± 0.6 kcal/mol
3. C=CC(C)C[SiH3].C=S; activation energy 81.2 ± 0.6 kcal/mol; ΔE 26.1 ± 0.6 kcal/mol


Start: C[C@](Cl)(C#CO)[C@](C)(N)N=O
1. C=C(N)C(C)(Cl)C#CO.N=O; activation energy 46.1 ± 0.8 kcal/mol; ΔE 29.7 ± 0.8 kcal/mol
2. C[C@](Cl)(C=C=O)[C@](C)(N)N=O; activation energy 63.9 ± 0.8 kcal/mol; ΔE -31.5 ± 0.8 kcal/mol


Start: CNC(=O)COC(C)=O
1. C/N=C1/COC(C)(O)O1; activation energy 58.4 ± 0.6 kcal/mol; ΔE 21.3 ± 0.6 kcal/mol
2. CC(=O)N(C)C(=O)CO; activation energy 69.3 ± 0.6 kcal/mol; ΔE 6.7 ± 0.6 kcal/mol
3. C=C(O)OCC(=O)NC; activation energy 74.8 ± 0.6 kcal/mol; ΔE 25.9 ± 0.6 kcal/mol  ([1,3] hydrogen shift)
4. COC(=N)COC(C)=O; activation energy 75.5 ± 0.6 kcal/mol; ΔE 16.9 ± 0.6 kcal/mol  ([1,3] shift of a group)
5. C=C=O.CNC(=O)CO; activation energy 78.3 ± 0.6 kcal/mol; ΔE 38.4 ± 0.6 kcal/mol  (loss of ketene)
6. CN=C=O.COC(C)=O; activation energy 93.5 ± 0.6 kcal/mol; ΔE 18.6 ± 0.6 kcal/mol
7. C.CN1C(=O)COC1=O; activation energy 94.8 ± 0.6 kcal/mol; ΔE -1.4 ± 0.6 kcal/mol  (loss of methane)


Start: C=C(N)C(N)/N=N\C
1. C=NN1[C@@H](N)[C@@]1(C)N; activation energy 40.1 ± 0.6 kcal/mol; ΔE 2.3 ± 0.6 kcal/mol
2. C=C([NH-])C(N)/[NH+]=N\C; activation energy 49.0 ± 0.6 kcal/mol; ΔE 43.1 ± 2.1 kcal/mol  ([1,4] hydrogen shift)


Start: N#CC1(Cl)CC=C1Br
1. C=C/C(Br)=C(/Cl)C#N; activation energy 32.0 ± 0.6 kcal/mol; ΔE -9.1 ± 0.6 kcal/mol  (ring opening)
2. N#CC1=C(Br)C(Cl)C1; activation energy 55.0 ± 2.1 kcal/mol; ΔE -6.1 ± 0.6 kcal/mol  ([1,3] shift of a group)
3. N#C[C@@]12C[C@@H]1[C@]2(Cl)Br; activation energy 61.9 ± 0.6 kcal/mol; ΔE 16.1 ± 0.6 kcal/mol
4. N#CC1(CCl)C=C1Br; activation energy 85.1 ± 0.6 kcal/mol; ΔE 22.4 ± 0.6 kcal/mol